Calculated reaction energies (gas phase, no zero-point energy; reactants and products apart; closed-shell steps only; ±0.7 kcal/mol)

{"reactant": "OC1(O)C=NNC(CF)C1", "reactions_kcal_mol": [{"product": "O.O=C1C=NNC(CF)C1", "reaction_energy": 6.4, "type": "loss of water"}, {"product": "[O-][C@]1(O)CN=[NH+][C@H](CF)C1", "reaction_energy": 49.9, "type": "[1,3] hydrogen shift"}, {"product": "O.OC1=CN=NC(CF)C1", "reaction_energy": 22.2, "type": "loss of water"}, {"product": "OC1(O)C=N[NH2+]C(CF)[CH-]1", "reaction_energy": 68.4, "type": "hydrogen shift"}]}

---

{"reactant": "C/N=C(\\C)OC.CC1=NS1", "reactions_kcal_mol": [{"product": "C=C1SN1C(C)(NC)OC", "reaction_energy": 1.6, "type": "addition"}, {"product": "C=C(OC)N(C)C1(C)NS1", "reaction_energy": -10.1, "type": "addition"}, {"product": "C=N[C@](C)(OC)[C@]1(C)NS1", "reaction_energy": -13.7, "type": "addition"}]}

---

{"reactant": "C1O[C@H]2C[C@@H]1N2.CC1=C(S)CO1", "reactions_kcal_mol": [{"product": "C[C@]1(N2[C@@H]3CO[C@H]2C3)OC[C@@H]1S", "reaction_energy": -25.0, "type": "addition"}, {"product": "C/C(=C(\\S)CO)[C@@]12CO[C@@H](C1)N2", "reaction_energy": -36.9}]}

---

{"reactant": "C=CC(N)C(=C)S", "reactions_kcal_mol": [{"product": "NC1CCCC1=S", "reaction_energy": -22.0}, {"product": "C=C1SCCC1N", "reaction_energy": -20.2}, {"product": "N[C@H]1[C@@H]2CC[C@]12S", "reaction_energy": 12.2}, {"product": "C=CC(N)C(C)=S", "reaction_energy": -4.0, "type": "[1,3] hydrogen shift"}, {"product": "C#CS.C/C=C\\N", "reaction_energy": 36.1}]}

---

{"reactant": "C=C1C=CN=C1OC(=O)O", "reactions_kcal_mol": [{"product": "C=C1C=CNC1=O.O=C=O", "reaction_energy": -21.4, "type": "loss of carbon dioxide"}]}

---

{"reactant": "C=C(S)ONC", "reactions_kcal_mol": [{"product": "C=N.CC(=O)S", "reaction_energy": -37.9}, {"product": "C=C=S.CNO", "reaction_energy": 18.3}, {"product": "CNOC(C)=S", "reaction_energy": -16.9, "type": "[1,3] hydrogen shift"}]}